Isomers by computed energy, kcal/mol (electronic energies, gas phase; best shapes found; ±0.6 kcal/mol)

| isomer | energy |
|---|---|
| O=C1O[C@H](O)[C@H]2CN12 | 0.0 |
| O=CC1CN1C(=O)O | 1.2 |
| O=C=CCN=C(O)O | 2.9 |

| isomer | energy |
|---|---|
| C/C=N/C(C)CC(=O)O | 0.0 |
| CCNC/C=C/C(=O)O | 11.2 |
| CCN1CC1CC(=O)O | 19.8 |
| C=C(O)OC/C=N/CC | 39.7 |
| CCN1CC1C=C(O)O | 45.9 |

| isomer | energy |
|---|---|
| C=C(/N=C(/N)O)c1ccc(N)cc1 | 0.0 |
| NC(=O)N1CC1c1ccc(N)cc1 | 5.2 |
| N=C([O-])[NH+]1CC1c1ccc(N)cc1 | 30.6 |
| N=C1C=CC(C2CN2C(N)=O)=CC1 | 32.2 |

| isomer | energy |
|---|---|
| CS/N=C/C=C(/C)O | 0.0 |
| CS/N=C(/C)C(C)=O | 1.8 |
| CSN1CC1C(C)=O | 22.3 |
| C=C(O)C1CN1SC | 31.5 |
| CSN1C/C1=C(/C)O | 43.3 |

| isomer | energy |
|---|---|
| CO/C=N/C(C)C1CC1 | 0.0 |
| CO/C=N/CCC1CC1 | 2.3 |
| C=NCC(OC)C1CC1 | 17.6 |
| COCN1CC1C1CC1 | 28.4 |
| COCNCC=C1CC1 | 31.4 |

| isomer | energy |
|---|---|
| C=C1C[C@H](C)[C@@H]2CN12 | 0.0 |
| C=C=NCC=C(C)C | 8.0 |
| C#CN1CC1C(C)C | 34.2 |